Computed barriers for different R in [R]C(O)=CC(=O)CC1CC1 ([1,5] hydrogen shift) (gas phase, no zero-point energy; lowest routes found)

R = oxiranyl: O=C(/C=C(\O)C1CO1)CC1CC1 → O=C(/C=C(\O)CC1CC1)C1CO1

| R | barrier (kJ/mol) | reaction energy (kJ/mol) |
|---|---|---|
| dihydroxyboryl | 20 ± 4 | 10 ± 4 |
| H | 18 ± 2 | 1 ± 2 |
| methylsulfinyl | 12 ± 4 | -14 ± 4 |
| chloromethyl | 16 ± 3 | -3 ± 3 |
| propynyl | 17 ± 2 | -2 ± 2 |
| oxiranyl | 13 ± 2 | -6 ± 2 |